[1,5] hydrogen shift, calculated reaction energy and barrier (gas phase, electronic energies; closed-shell steps only)

reaction energy, barrier in kcal/mol
NC(=S)/C=C(/F)NCF → N/C(S)=C/C(F)=N/CF: 13.2 ± 0.6, 13.8 ± 0.6
C/C(O)=C(N)/C=C\O → CC(O)/C(N)=C\C=O: -8.1 ± 0.6, 26.1 ± 0.6
NCCC(=[NH2+])C(=O)O → N=C(CC[NH3+])C(=O)O: -2.8 ± 0.6, 2.4 ± 0.6
[NH2+]=CCB(O)O → N=CCB(O)[OH2+]: 55.0 ± 0.4, 60.1 ± 0.4
C=C(C)/C(=C/C)C(=O)C=O → C=C/C(C(=C)C)=C(\O)C=O: -3.0 ± 0.4, 31.6 ± 0.4
C=C/C(N=C)=C(/C)C=S → C=N/C(=C\C)C(=C)C=S: 5.2 ± 0.6, 82.7 ± 0.7
CC1=NC(F)=C(C=O)C1O → CC1N=C(F)C(C=O)=C1O: -15.3 ± 0.7, 19.4 ± 0.7
C=C=C(C)/C(N)=C\C → C=C/C(C)=C(/N)C=C: -15.2 ± 0.6, 28.6 ± 0.6
C/C=C(/C=C/C)CCl → C=C/C=C(\CC)CCl: 1.3 ± 0.6, 73.6 ± 0.6
CC1(C)C(N)=CN=C1O → CC1(C)C(=O)N=CC1N: -2.2 ± 0.6, 86.0 ± 0.6
OBOPC1=C(CBr)CN=C1 → OBOPc1c[nH]cc1CBr: -17.5 ± 0.8, 34.9 ± 0.8
C/C=C1\C(=O)CC1C → C=CC1=C(O)CC1C: 11.9 ± 0.3, 38.8 ± 0.3
CC(C)C(=[NH2+])Cc1ccco1 → CC(C)=C(N)CC1=[O+]C=CC1: 30.3 ± 0.8, 50.6 ± 0.8
[NH2+]=C(CCl)CC(=O)O → N=C(CCl)CC(O)=[OH+]: 33.0 ± 0.6, 58.4 ± 0.6
O=C(/C(Cl)=N/NS)C(O)CCl → O/C(=C(Cl)/N=N/S)C(O)CCl: 7.0 ± 0.8, 87.5 ± 0.8
CS(=O)CC(=[NH2+])c1cccs1 → C[S+](O)CC(=N)c1cccs1: 22.8 ± 0.8, 32.1 ± 0.8
CC(C)=CC=C=CN → C=C(C)/C=C\C=C/N: -14.7 ± 0.6, 28.8 ± 0.6
C#C/C(C)=C(\N)C=C → C=C=C(C)C(=N)C=C: 0.3 ± 0.6, 47.0 ± 0.6
N/N=C(S)/C=C/O → NN/C(S)=C/C=O: -2.6 ± 0.5, 70.0 ± 0.5
FCCC/C(Cl)=N\C=S → FCC/C=C(Cl)\N=C/S: 5.1 ± 0.6, 28.1 ± 0.6